Loss of ethylene, calculated reaction energy and barrier (gas phase, electronic energies; products apart; closed-shell steps only)

reaction energy, barrier in kcal/mol
- CCCC(=O)CCO → C=C.CCCC(=O)O: +7.0 ± 0.3, 67.6 ± 0.3
- CCP(C#N)ON → C=C.N=C=PON: +58.6 ± 0.5, 68.0 ± 0.5
- CCNP(C)C(=O)O → C=C.CP(N)C(=O)O: +18.9 ± 0.6, 80.7 ± 0.6
- C=C=C=C(Br)C(O)(Cl)OCC → C=C.C=C=C=C(Br)C(O)(O)Cl: +20.6 ± 0.8, 66.8 ± 0.8
- CCN(CO)C(=O)OC → C=C.COC(=O)NCO: +21.3 ± 0.6, 87.9 ± 0.6
- C/C=C/C(F)(CC)CO → C=C.CC/C=C(\F)CO: +30.7 ± 0.6, 65.6 ± 0.6